Computed barriers and reaction energies (gas phase, electronic energies; relative to separate molecules; machine-learned potential, ±2 kcal/mol)

C/C=C/[N:3]=C\[NH2:4].NC[C:1](N=O)=[S:2]>>C/C=C/[N:3](C=[NH:4])[S:2][CH:1](CN)N=O
broken N4–H5; formed C1–H5, S2–N3
barrier 38.5 kcal/mol, ΔE = -11.2 kcal/mol